Loss of nitrogen, calculated barrier (gas phase, electronic energies; ±0.5 kcal/mol)

(barrier; kcal/mol)
[N-]=[N+]=CCC1CCC1 | C=CC1CCC1.N#N | 33
[N-]=[N+]=CC[SiH3] | C=C[SiH3].N#N | 27
CC[C@@H](O)[C@H]1CN=NS1 | CCC(O)CC=S.N#N | 32
CN(C)CC=[N+]=[N-] | C=CN(C)C.N#N | 31
CN(C)CC=[N+]=[N-] | C[N+]1(C)[CH-]C1.N#N | 34
N#Cc1ccc(CC=[N+]=[N-])cc1 | C=Cc1ccc(C#N)cc1.N#N | 33
CC(C=O)=[N+]=[N-] | CC=C=O.N#N | 32
CC(C)(C)CC=[N+]=[N-] | C=CC(C)(C)C.N#N | 33
C[Si](C)(C)CC=[N+]=[N-] | C=C[Si](C)(C)C.N#N | 27
CC(=[N+]=[N-])S(C)=O | C[C-]1O[S+]1C.N#N | 32
CC(=[N+]=[N-])[N+](=O)[O-] | C=C=[N+]([O-])O.N#N | 52
[N-]=[N+]=CCS | N#N.[CH-]1C[SH+]1 | 29